Computed reactions, easiest found (gas phase, electronic energies; products apart; closed-shell steps only; from a machine-learned potential)

**O=Cc1ccnc(CCl)n1**

| product | reaction energy (kcal/mol) | barrier (kcal/mol) |
|---|---|---|
| C=C1N=CC(Cl)C(C=O)=N1 | 27.0 ± 0.7 | 69.8 ± 0.7 |
| O=CC1=N/C(=C\Cl)NC=C1 | 22.7 ± 0.7 | 71.7 ± 0.7 |
| O=CC1=N/C(=C/Cl)N=CC1 | 25.0 ± 0.7 | 77.8 ± 0.7 |

**CC(C)c1ncccn1**

| product | reaction energy (kcal/mol) | barrier (kcal/mol) |
|---|---|---|
| CC1CC12N=CCC=N2 | 37.7 ± 0.6 | 74.1 ± 0.6 |
| CC(C)c1ncc[c-][nH+]1 | 41.5 ± 0.6 | 88.0 ± 0.6 |
| CC(C)C1=N[C]CC=N1 | 72.6 ± 0.6 | 98.9 ± 0.6 |
| CC(C)N1C#[N+][CH-]C=C1 | 54.5 ± 0.6 | 114.7 ± 0.7 |
| CC(C)C1=NC=C=CN1 | 57.9 ± 0.6 | 122.0 ± 0.6 |

**CC(=O)Nc1ncccn1**

| product | reaction energy (kcal/mol) | barrier (kcal/mol) |
|---|---|---|
| C/C(O)=N\c1ncccn1 | 12.9 ± 0.7 | 43.2 ± 0.7 |
| CC(=O)/N=c1\nccc[nH]1 | 20.1 ± 0.7 | 51.2 ± 0.7 |
| C=C=O.N=c1nccc[nH]1 | 50.9 ± 0.7 | 73.0 ± 0.7 |
| C.O=C=Nc1ncccn1 | 20.6 ± 0.7 | 88.1 ± 0.7 |

**C#Cc1nccc(CO)n1**

| product | reaction energy (kcal/mol) | barrier (kcal/mol) |
|---|---|---|
| OCC1=NC2=C=CC1C=N2 | 73.4 ± 0.8 | 85.0 ± 0.8 |
| C#Cc1ncccn1.C=O | 23.8 ± 0.7 | 109.7 ± 0.7 |

**Brc1ncccn1**

| product | reaction energy (kcal/mol) | barrier (kcal/mol) |
|---|---|---|
| [C-]#[N+]/C(Br)=N\C=C | 52.5 ± 0.5 | 115.5 ± 0.5 |
| BrC1=NC=C=CN1 | 59.9 ± 0.5 | 123.6 ± 0.5 |

**CC#Cc1ncccn1**

| product | reaction energy (kcal/mol) | barrier (kcal/mol) |
|---|---|---|
| C=C=C=C1N=CC=CN1 | 29.9 ± 0.7 | 62.2 ± 0.6 |
| CC1=C=C2N=CC1C=N2 | 73.7 ± 0.7 | 82.5 ± 0.8 |
| CC#CC1=N[C]CC=N1 | 72.6 ± 0.6 | 98.5 ± 0.6 |

**[SiH3]c1ccnc(C2CC2)n1**

| product | reaction energy (kcal/mol) | barrier (kcal/mol) |
|---|---|---|
| C=CCc1nccc([SiH3])n1 | -2.6 ± 0.7 | 62.8 ± 2.1 |
| C=C(C)c1nccc([SiH3])n1 | -7.3 ± 0.7 | 74.7 ± 2.1 |
| [SiH3]C1=NC2=CCCC1C=N2 | 47.1 ± 0.7 | 80.8 ± 0.7 |
| [SiH3]C1=NC(=C2CC2)N=CC1 | 41.7 ± 0.7 | 86.0 ± 0.7 |
| C1=N[C@H](C2CC2)N=C2[SiH2][C@@H]12 | 58.5 ± 0.7 | 103.6 ± 0.7 |

**NCc1nccc(Br)n1**

| product | reaction energy (kcal/mol) | barrier (kcal/mol) |
|---|---|---|
| [NH2+]=CC1N=C(Br)C=C[N-]1 | 50.6 ± 0.7 | 56.7 ± 0.7 |
| BrC1=NC2(CN2)NC=C1 | 34.8 ± 0.6 | 66.3 ± 2.1 |
| N/C=C1\N=CCC(Br)=N1 | 15.1 ± 0.6 | 72.1 ± 0.6 |
| BrC1=NC2(CN2)N=CC1 | 37.1 ± 0.6 | 77.8 ± 0.7 |

**Cc1ccnc(P(C)C)n1**

| product | reaction energy (kcal/mol) | barrier (kcal/mol) |
|---|---|---|
| C=C1C=CN=C(P(C)C)N1 | 17.0 ± 0.7 | 72.2 ± 0.7 |
| C[n+]1[c-]ccnc1P(C)C | 51.8 ± 0.7 | 116.8 ± 0.7 |
| CC1=C=CN=C(P(C)C)N1 | 56.1 ± 0.7 | 124.5 ± 0.7 |

**FC(F)(F)Oc1ccncn1**

| product | reaction energy (kcal/mol) | barrier (kcal/mol) |
|---|---|---|
| O=c1ccncn1C(F)(F)F | 1.2 ± 0.8 | 66.7 ± 0.8 |
| Fc1ccncn1.O=C(F)F | 9.0 ± 0.8 | 69.0 ± 0.8 |

**CCc1nccc(S(C)=O)n1**

| product | reaction energy (kcal/mol) | barrier (kcal/mol) |
|---|---|---|
| [CH2-][S+](O)c1ccnc(CC)n1 | 29.5 ± 0.8 | 52.1 ± 0.8 |

**N#Cc1ccc(-c2ccnc(C3CO3)n2)cc1**

| product | reaction energy (kcal/mol) | barrier (kcal/mol) |
|---|---|---|
| CC(=O)c1nccc(-c2ccc(C#N)cc2)n1 | -25.3 ± 1.2 | 65.5 ± 2.4 |